Calculated reactions, lowest barriers found (gas phase, electronic energies; relative to the pair in contact; products in contact)

Start: N#Cc1ccc(C(F)(F)F)cc1.[F-]

| product | reaction energy (kcal/mol) | barrier (kcal/mol) | kind |
|---|---|---|---|
| N#CC1=CC(F)C(C(F)(F)F)=C[CH-]1 | 5.0 ± 0.9 | 7.5 ± 0.9 | addition |


Start: COC#N.[F-]

| product | reaction energy (kcal/mol) | barrier (kcal/mol) | kind |
|---|---|---|---|
| CF.N#C[O-] | -34.2 ± 0.3 | 1.2 ± 0.3 | substitution at carbon |
| C=O.F.[C-]#N | -24.6 ± 0.3 | 53.8 ± 0.3 | loss of hydrogen fluoride |


Start: CCC#N.[OH-]

| product | reaction energy (kcal/mol) | barrier (kcal/mol) | kind |
|---|---|---|---|
| C[CH-]C#N.O | -5.1 ± 0.3 | 0.7 ± 0.3 | hydrogen transfer between molecules |
| O.[CH2-]CC#N | 14.8 ± 0.4 | 15.2 ± 0.4 | hydrogen transfer between molecules |
| CCO.[C-]#N | -1.1 ± 0.4 | 35.1 ± 0.4 | substitution at carbon |


Start: C=C(C)C#N.[OH-]

| product | reaction energy (kcal/mol) | barrier (kcal/mol) | kind |
|---|---|---|---|
| O.[CH-]=C(C)C#N | -3.6 ± 0.4 | 0.8 ± 0.4 | hydrogen transfer between molecules |


Start: C[S-].N#Cc1ccc(N)cc1

| product | reaction energy (kcal/mol) | barrier (kcal/mol) | kind |
|---|---|---|---|
| CS.N#Cc1ccc([NH-])cc1 | 10.0 ± 0.8 | 10.4 ± 0.8 | hydrogen transfer between molecules |


Start: C[S-].N#CCl

| product | reaction energy (kcal/mol) | barrier (kcal/mol) | kind |
|---|---|---|---|
| CSCl.[C-]#N | 1.8 ± 0.3 | 2.6 ± 0.4 | halogen transfer |